Calculated reactions and barriers (gas phase, no zero-point energy; products in contact; ±0.8 kcal/mol)

C=C(C)C[CH:1](C(=O)[O-:2])S(C)(=O)=O → C=C(C)C[C:1](C(=O)[OH:2])=S(C)(=O)[O-] ([1,3] hydrogen shift): broken C1–H3; formed O2–H3; barrier 45.9 kcal/mol, ΔE +5.4 kcal/mol

C=[C:4](C)[CH2:1][CH:2](C(=O)[O-:3])[S:5](C)(=O)=O → C=[C:4](C)[O:3]C(=O)[CH:2]=[CH2:1].C[S:5](=O)[O-] (fragmentation): broken C1–C4, C2–S5; formed O3–C4; barrier 72.1 kcal/mol, ΔE +40.8 kcal/mol

C=C(C)[CH2:1][CH:2](C(=O)[O-:3])S(C)(=O)=O → C=C(C)[CH2:1][O:3]C(=O)[CH:2]=S(C)(=O)[O-] ([1,3] shift of a group): broken C1–C2; formed C1–O3; barrier 94.2 kcal/mol, ΔE +23.1 kcal/mol